Substitution at carbon, calculated barrier and reaction energy (gas phase, no zero-point energy; relative to the pair in contact; products in contact; closed-shell steps only; machine-learned potential)

barrier, reaction energy in kJ/mol
C=[N+]([O-])[O-].CC(Cl)C(F)F>>C=[N+]([O-])OC(C)C(F)F.[Cl-]  112 ± 3  -28 ± 3
CO.[C-]#C>>C#CC.[OH-]  340 ± 1  -1 ± 1
C=[N+]([O-])[O-].CP(C)CCl>>C=[N+]([O-])OCP(C)C.[Cl-]  85 ± 3  -38 ± 3
C=[N+]([O-])[O-].CP(C)CCl>>CP(C)CC[N+](=O)[O-].[Cl-]  94 ± 3  -159 ± 3